[1,2] shift of a group: 6 computed examples (gas phase, electronic energies; closed-shell steps only)

barrier, reaction energy in kcal/mol
BC1N=C(O)C1=C>>C=C1[BH2-]C=NC1=[OH+]  8.2 ± 0.5  -13.4 ± 0.5
CPC(O)(F)C(=O)CO>>C[PH](F)=C(O)C(=O)CO  52.8 ± 0.6  -5.4 ± 0.7
CC1SSC1=C=O>>CC1C(=C=O)S1=S  39.8 ± 2.1  14.5 ± 0.5
C=Cc1c[n+](C)[c-]n1C>>C=Cc1cnc(C)n1C  59.4 ± 0.7  -34.1 ± 0.6
CC(S)(Cl)CO>>C[C-](CO)[SH+]Cl  41.1 ± 0.5  31.8 ± 0.4
O=[N+]([O-])c1cccc2ccccc12>>O=NOc1cccc2ccccc12  58.8 ± 0.9  -1.7 ± 0.9